Calculated barriers (gas phase, electronic energies; closed-shell steps only)

Start: CCCC(Cl)(OC)C(C)=N

| product | barrier (kcal/mol) | kind |
|---|---|---|
| CC/C=C(\OC)C(C)=N.Cl | 36.7 ± 0.7 | loss of hydrogen chloride |
| C=O.CCC/C(Cl)=C(/C)N | 57.3 ± 0.7 | loss of formaldehyde |
| CC[C@@H](Cl)[C@H](OC)C(C)=N | 63.9 ± 0.7 |  |
| CCCC(=O)C(C)=N.CCl | 69.3 ± 0.7 | loss of chloromethane |
| CCCC(O)(Cl)C(=N)CC | 105.9 ± 2.1 |  |

Start: C/C=C(\N)C(OC)OC

| product | barrier (kcal/mol) | kind |
|---|---|---|
| C=O.CC/C(N)=C/OC | 50.2 ± 0.6 | loss of formaldehyde |
| C=O.CC/C(N)=C\OC | 53.7 ± 0.6 | loss of formaldehyde |
| C/C=C(\NC)C(O)OC | 78.4 ± 0.7 |  |
| CCC(=N)C(OC)OC | 78.5 ± 0.6 |  |
| CO[C@@H]1O[C@@]1(N)C(C)C | 79.3 ± 0.7 |  |
| C/C=C(\[NH3+])[C-](OC)OC | 79.6 ± 0.6 | [1,3] hydrogen shift |

Start: C/C=C/C(=O)C(C)(C)CC

| product | barrier (kcal/mol) | kind |
|---|---|---|
| C/C=C/C(O)=C(C)C.C=C | 58.7 ± 0.4 | loss of ethylene |
| C[C@@H]1CC(=O)C(C)(C)[C@H]1C | 93.1 ± 0.4 |  |

Start: CC(=C=N)C1(C)NO1

| product | barrier (kcal/mol) | kind |
|---|---|---|
| C/C(C#N)=C(\C)NO | 42.7 ± 0.6 |  |
| C[C@@]12N[C@]1(C)C(=N)O2 | 47.0 ± 2.1 |  |
| C=C(NO)C(C)=C=N | 55.7 ± 0.6 |  |
| C[C@@]1([C@]2(C)NO2)C=N1 | 64.7 ± 0.6 |  |